Reactions found by calculation (electronic energies, gas phase; products apart; closed-shell steps only; machine-learned potential, ±0.7 kcal/mol)

C[C:3]1([NH:4]CO)NOC[N:2]1C=[CH2:1]>>C/[C:3](NOC/[N:2]=C\[CH3:1])=[N:4]/CO
broken N2-C3, N4-H5; formed C1-H5
barrier 46.4 kcal/mol; ΔE 8.3 kcal/mol

C=CN1CONC1(C)[NH:1][CH2:2][OH:3]>>C=CN1CONC1(C)[N:1]=[CH2:2].[OH2:3]
broken N1-H4, C2-O3; formed O3-H4
barrier 58.2 kcal/mol; ΔE 15.8 kcal/mol

C=CN1CO[NH:1][C:2]1(NCO)[CH3:3]>>C=CN1CO[N:1]=[C:2]1NCO.[CH4:3]
broken N1-H4, C2-C3; formed C3-H4
barrier 92.6 kcal/mol; ΔE 2.3 kcal/mol

N[C:1]1([F:2])C=C(CO)C=[CH:3]1>>N[C:1]1=CC(CO)=C[CH:3]1[F:2]
broken C1-F2; formed F2-C3
barrier 38.6 kcal/mol; ΔE 0.3 kcal/mol

N[C:1]1([F:2])C=CC(CO)=[CH:3]1>>N[C:1]1=CC=C(CO)[CH:3]1[F:2]
broken C1-F2; formed F2-C3
barrier 38.6 kcal/mol; ΔE 0.5 kcal/mol

OCC1=C[C:2]([NH2:1])([F:3])C=C1>>OCC1=C[C:2](=[NH:1])C=C1.[FH:3]
broken N1-H4, C2-F3; formed F3-H4
barrier 39.6 kcal/mol; ΔE 7.8 kcal/mol

OCC1=C[C:2](F)([NH2:1])[CH:3]=C1>>OCC1=C[CH:3]([NH2:1])[C:2](F)=C1
broken N1-C2; formed N1-C3
barrier 52.8 kcal/mol; ΔE 6.1 kcal/mol